Retro-[2+1] cycloaddition, calculated (electronic energies, gas phase; products apart; ±0.5 kcal/mol)

(barrier, reaction energy; kcal/mol)
CNC1N=N1 | N#N.[CH]NC | 14.6 | -21.4
O=C1N[C@@H]2C(=O)[C@H]12 | O=C1C=CN1.[C-]#[O+] | 26.0 | -9.1
CC12C(=O)NCN1C2=O | CC1=NCNC1=O.[C-]#[O+] | 28.6 | -23.5
CC1(F)NC1=N | CC(=N)F.[C-]#[NH+] | 34.3 | -5.6